Isomers, calculated energies in kcal/mol (electronic energies, gas phase; best shapes found; from a machine-learned potential, ±0.5 kcal/mol)

CC1(Cl)CC=NC1 < C=CNCC(=C)Cl < C=NC/C=C(\C)Cl < CC1(Cl)C[C]NC1
0.0, 24.3, 24.6, 33.5